Retro-[2+2] cycloaddition, calculated (gas phase, no zero-point energy; products apart; closed-shell steps only)

(reaction energy, barrier; kJ/mol)
- C=CO[C@]1(C)C[C@H](C)[C@@H]1SC → C/C=C\SC.C=COC(=C)C: 81 ± 3, 300 ± 9
- CO[C@H]1C[C@H](C=N)[C@@H]1C → C/C=C\C=N.C=COC: 72 ± 3, 265 ± 9
- CC(F)=C=C=NC1=NCC1 → C=C.CC(F)=C=C=NC#N: 47 ± 3, 245 ± 9
- C[C@]1(CN)C[C@@H](C=O)O1 → C=C(C)CN.O=CC=O: 68 ± 3, 240 ± 3
- C[C@H]1CN=C1[C@H](O)C=O → C=CC.N#CC(O)C=O: 23 ± 3, 229 ± 9
- C=C=N[C@]1(C=N)C(=O)O[C@H]1C → C=C=N/C(C=N)=C/C.O=C=O: -77 ± 3, 156 ± 3
- C=C1CC(=O)S1 → C=C=O.C=C=S: 166 ± 2, 238 ± 2
- NPC(Cl)NC1COC1 → C=CNC(Cl)PN.C=O: 28 ± 3, 301 ± 3
- C[C@]1(F)C[C@](F)(Br)O1 → C=C(C)F.O=C(F)Br: 40 ± 2, 207 ± 2
- N[C@]1(F)C[C@@H](O)O1 → C=CO.NC(=O)F: -20 ± 2, 194 ± 2